Lowest calculated barriers found (electronic energies, gas phase; reactants and products apart; closed-shell steps only; machine-learned potential)

**CC#C/C(C)=C1/CC1C**
1. CC=C=C(C)C1=C(C)C1; barrier 2.57 ± 0.02 eV, energy change +0.53 ± 0.02 eV
2. CC(C)=C=C(C)C1=CC1; barrier 4.07 ± 0.02 eV, energy change +0.62 ± 0.02 eV


**C=NSC1=C(CO)CNCC1**
1. C#N.OCC1CNCCC1=S; barrier 1.51 ± 0.03 eV, energy change -0.27 ± 0.03 eV
2. C1CC2=C(CN1)COCNS2; barrier 2.07 ± 0.03 eV, energy change -0.47 ± 0.03 eV
3. C=NCC/C(=C/CO)SN=C; barrier 4.72 ± 0.03 eV, energy change +0.76 ± 0.03 eV


**CCP1CC1.FCC#CN=S**
1. C[C@@H]([C@H](C#[N+][S-])CF)P1CC1; barrier 0.89 ± 0.09 eV, energy change -2.60 ± 0.09 eV


**C=C1[C@@H](C)CN[C@@H]1N**
1. C=C(C=N)C(C)CN; barrier 2.38 ± 0.02 eV, energy change +0.29 ± 0.02 eV
2. C=C1C=NCC1C.N; barrier 2.64 ± 0.03 eV, energy change +0.28 ± 0.02 eV
3. C/C(=C/N)C(C)C=N; barrier 3.21 ± 0.03 eV, energy change +0.12 ± 0.03 eV
4. C=NC(N)/C(C)=C\C; barrier 3.36 ± 0.09 eV, energy change +0.60 ± 0.02 eV
5. C[C@H]1CN[C@@H]2N[C@@]21C; barrier 3.54 ± 0.02 eV, energy change +0.40 ± 0.02 eV
6. C=CC(C)CNC=N; barrier 3.66 ± 0.02 eV, energy change +0.23 ± 0.02 eV
7. C[C@H]1CN2[C@H](N)[C@]12C; barrier 4.01 ± 0.03 eV, energy change +1.22 ± 0.02 eV


**C[BH2-][S+]=C=NCN(C)C**
1. CBS/C=N/CN(C)C; barrier 0.71 ± 0.03 eV, energy change -1.02 ± 0.03 eV
2. CBS/C=N\CN(C)C; barrier 0.86 ± 0.03 eV, energy change -0.98 ± 0.03 eV
3. BS/C(C)=N/CN(C)C; barrier 1.85 ± 0.03 eV, energy change -0.59 ± 0.03 eV
4. CS[BH2-]C#[N+]CN(C)C; barrier 1.90 ± 0.03 eV, energy change -0.42 ± 0.03 eV
5. C[BH2-][SH+]C1=NCN(C)C1; barrier 3.13 ± 0.03 eV, energy change -0.02 ± 0.03 eV


**CCO/C=C1\CCC(O)(S)S1**
1. CCOCC(=S)CCC(O)=S; barrier 1.69 ± 0.03 eV, energy change +0.04 ± 0.03 eV
2. CCO/C=C1\CCC(=S)S1.O; barrier 1.80 ± 0.03 eV, energy change +0.14 ± 0.03 eV
3. CCOCC(=S)CCC(=O)S; barrier 1.88 ± 0.03 eV, energy change 0.00 ± 0.03 eV


**C=CN(O)C=C.COPN**
1. C=CN(O)C(C)NPOC; barrier 1.91 ± 0.03 eV, energy change -1.00 ± 0.03 eV
2. C=CN(O)C(C)COPN; barrier 2.64 ± 0.09 eV, energy change -1.26 ± 0.03 eV
3. C=CN(O)CCCOPN; barrier 2.93 ± 0.09 eV, energy change -1.07 ± 0.03 eV
4. C=CN(O)CCNPOC; barrier 3.06 ± 0.03 eV, energy change -0.76 ± 0.03 eV


**C=CSC1CO1.N/C(O)=C/CS**
1. C[C@@H](S[C@@H]1CO1)[C@@](N)(O)/C=C/S; barrier 1.63 ± 0.04 eV, energy change -0.91 ± 0.04 eV
2. N/C(O)=C/CSCCSC1CO1; barrier 2.48 ± 0.04 eV, energy change -0.98 ± 0.04 eV


**C=C=C(P)C=C.S=C1CCOO1**
1. C=C1SC2(CC=C1P)CCOO2; barrier 0.70 ± 0.04 eV, energy change -2.01 ± 0.04 eV


**NCC(=O)N=C=C=O**
1. N#CC(=O)O/C=C\N; barrier 1.75 ± 0.03 eV, energy change -1.71 ± 0.02 eV
2. O=C1CNC(=O)C=N1; barrier 2.04 ± 0.03 eV, energy change -2.50 ± 0.03 eV


**CC1SNC1=N.N#CC1NS1**
1. CC1=C(NC(=N)C2NS2)NS1; barrier 1.78 ± 0.03 eV, energy change -0.52 ± 0.03 eV


**COC#N.NC1=CN1S**
1. COC(=N)NC1=CN1S; barrier 2.10 ± 0.03 eV, energy change -1.25 ± 0.03 eV